Lowest calculated barriers found (electronic energies, gas phase; products apart; closed-shell steps only; ±0.03 eV)

reactant: CC(CCCO)C(=O)OO
product: CC(CCCO)C(=O)[OH+][O-]
reaction energy: 2.26 eV
barrier: 2.73 eV

reactant: CC(CCCO)C(=O)OO
product: C=O.CCC(C)C(=O)OO
reaction energy: 0.80 eV
barrier: 4.13 eV

* * *

reactant: COCCC(C)C=[N+]=[N-]
product: CC1[CH-][O+](C)CC1.N#N
reaction energy: 0.91 eV
barrier: 1.41 eV

reactant: COCCC(C)C=[N+]=[N-]
product: COCCC1C=NNC1
reaction energy: -0.62 eV
barrier: 2.10 eV

reactant: COCCC(C)C=[N+]=[N-]
product: COC[C@H]1NN=C[C@@H]1C
reaction energy: -0.76 eV
barrier: 2.16 eV

reactant: COCCC(C)C=[N+]=[N-]
product: CO[C@H]1C[C@H](C)C=NN1
reaction energy: -0.98 eV
barrier: 2.16 eV

reactant: COCCC(C)C=[N+]=[N-]
product: C#[N+][NH-].C=CCCOC
reaction energy: 2.11 eV
barrier: 2.76 eV